Isomers, calculated energies in kcal/mol (gas phase, no zero-point energy; best shapes found; ±0.4 kcal/mol)

C=C(C)C/[O+]=C/C=C\C < C=C(C)C/[O+]=C/C1CC1 < C[C+]1CCOC1C1CC1 < C[C+]1COC(C2CC2)C1 < C=C([CH2+])COCC(=C)C < C=C([CH2+])COCC1CC1
0.0, 7.7, 20.3, 22.2, 42.1, 50.4